Loss of hydrogen chloride, calculated barrier and reaction energy (gas phase, no zero-point energy; products apart; closed-shell steps only; machine-learned potential)

(barrier, reaction energy; kcal/mol)
CC(Cl)B(O)O → CC1OB1O.Cl: 67.9 ± 0.4, 51.1 ± 0.4
[C-]#[N+]CCCl → Cl.[C-]#[N+]C=C: 67.0 ± 0.3, 17.4 ± 0.3
CS(=O)(=O)C(Cl)CBr → CS(=O)(=O)/C=C\Br.Cl: 71.8 ± 0.6, 21.5 ± 0.6
CC(=O)OC(Cl)CF → CC(=O)O/C=C/F.Cl: 56.7 ± 0.6, 22.6 ± 0.6
CC(Cl)CC#N → C=CCC#N.Cl: 62.0 ± 0.4, 20.9 ± 0.4
FCC(Cl)Cc1ccc(Cl)cc1 → Cl.FC/C=C/c1ccc(Cl)cc1: 62.2 ± 0.8, 17.8 ± 0.8
C=[N+]([O-])CPC(=O)Cl → C=[N+]([O-])CP=C=O.Cl: 39.7 ± 0.6, 14.4 ± 0.6
C#CCC(Cl)CCO → C#CC/C=C/CO.Cl: 61.1 ± 0.6, 20.1 ± 0.6
C#CCC(Cl)CC(F)(F)F → C#CC/C=C/C(F)(F)F.Cl: 62.0 ± 0.7, 19.5 ± 0.7
ClC(Br)Cc1ccccc1 → Br/C=C/c1ccccc1.Cl: 59.2 ± 0.7, 15.4 ± 0.7